Computed reactions and their energies (electronic energies, gas phase; relative to separate molecules)

C=C(C[SiH2:3]C=[S:4])P(C)[CH:2]=[CH2:1]>>C=C1C[SiH:3]=C[S:4][CH:2]([CH3:1])P1C
broken Si3–H5; formed C1–H5, C2–S4
ΔE = -5.8 ± 0.7 kcal/mol

C=CP(C)[C:1](C[SiH2][CH:3]=S)=[CH2:2]>>C=CP(C)[CH:1]1C[SiH2][C:3](=S)[CH2:2]1
broken C3–H4; formed C1–H4, C2–C3
ΔE = -18.9 ± 0.7 kcal/mol

---

C[C@H]1[C@H]2[C@H:1]1[C@:2]2(CO)[OH:3]>>C[C@H]1[C@@H]([C:2](CO)=[O:3])[CH2:1]1
broken C1–C2, O3–H4; formed C1–H4
ΔE = -35.6 ± 0.3 kcal/mol

C[C@@H:1]1[C@H:2]2[C@H:3]1[C@:4]2(O)CO>>C/[CH:1]=[CH:3]\[CH:2]=[C:4](\O)CO
broken C1–C2, C3–C4
ΔE = -30.0 ± 0.3 kcal/mol

---

BrC1([OH:3])C=CO1.OCCC[CH:1]=[S:2]>>OCCC[C@@H:1]([SH:2])[O:3][C@@]1(Br)C=CO1
broken O3–H4; formed C1–O3, S2–H4
ΔE = -15.9 ± 0.8 kcal/mol